Lowest calculated barriers found (electronic energies, gas phase; closed-shell steps only)

From Cl/C=C\C1CN1
→ C=[NH+][CH-]/C=C\Cl: reaction energy +12.2 ± 0.4 kcal/mol, barrier 40.9 ± 0.4 kcal/mol  (ring opening)
→ N=CC/C=C\Cl: reaction energy -15.8 ± 0.4 kcal/mol, barrier 55.1 ± 2.0 kcal/mol
→ Cl/C=[C-]\C1C[NH2+]1: reaction energy +57.2 ± 0.4 kcal/mol, barrier 65.0 ± 0.4 kcal/mol  ([1,3] hydrogen shift)
→ C/N=C/C=C\Cl: reaction energy -14.0 ± 0.4 kcal/mol, barrier 67.6 ± 0.4 kcal/mol

---

From CC1=C(C)/C(=C\O)C1
→ C[C@@]12C[C@@H]1C/C2=C/O: reaction energy +11.2 ± 0.3 kcal/mol, barrier 70.5 ± 0.3 kcal/mol